Loss of hydrogen chloride, calculated barrier and reaction energy (electronic energies, gas phase; products apart; closed-shell steps only; ±0.5 kcal/mol)

barrier, reaction energy in kcal/mol
- C[C@@](Cl)(CS)[C@@H](N)Br → C=C(CS)C(N)Br.Cl: 57.4, 21.6
- COC1(Cl)CC1=S → COC1=CC1=S.Cl: 51.3, 12.6
- C[C@@](O)(F)[C@H](F)Cl → CC(F)C(=O)F.Cl: 70.7, 2.3
- S=CC#CC(S)Cl → Cl.S=C=C=C=CS: 52.3, 13.0
- C[C@@H]1CN=C[C@@H](Cl)N1 → CC1CN=CC=N1.Cl: 24.1, 16.4
- CC1(C)CC1(N)Cl → CC1(C)CC1=N.Cl: 35.6, 27.1
- CNC(CCl)C(C)(C)N → C=C(NC)C(C)(C)N.Cl: 60.2, 9.7
- SN1CCOC1CCl → C=C1OCCN1S.Cl: 65.7, 10.9